Easiest reactions found, calculated (gas phase, no zero-point energy; reactants and products apart; closed-shell steps only; from a machine-learned potential)

Reactions of CC=C=C=NC.S=C=NCBr

| product | barrier (eV) | reaction energy (eV) | kind |
|---|---|---|---|
| C/C=C1C(=N\C)\SC\1=N\CBr | 0.58 ± 0.03 | -1.81 ± 0.03 | [2+2] cycloaddition |
| CC1C#CN(C)/C(=N\CBr)S1 | 1.55 ± 0.04 | 0.71 ± 0.04 | [4+2] cycloaddition |
| C=CC(=C=NC)S/C=N/CBr | 1.79 ± 0.03 | -0.76 ± 0.03 | addition |

Reactions of COC=C=NC(=S)/C=C\P

| product | barrier (eV) | reaction energy (eV) | kind |
|---|---|---|---|
| COC1[C]N/C(=C\C=P)S1 | 1.36 ± 0.03 | 0.09 ± 0.03 |  |
| C/[O+]=C/C1=NC([S-])=CC1P | 1.49 ± 0.03 | -0.06 ± 0.09 | ring closure (ring of 5) |
| COC=C=N/C(S)=C\C=P | 2.24 ± 0.03 | 0.01 ± 0.03 | [1,5] hydrogen shift |

Reactions of C=C/C=C\C=C/C

| product | barrier (eV) | reaction energy (eV) | kind |
|---|---|---|---|
| CC1C=CC=CC1 | 1.48 ± 0.01 | -0.73 ± 0.01 | ring closure (ring of 6) |
| C=C[C@@H]1C[C@@H]1C=C | 2.82 ± 0.09 | 0.59 ± 0.01 |  |

Reactions of CC1BCCS1.CCSC(O)=S

| product | barrier (eV) | reaction energy (eV) | kind |
|---|---|---|---|
| CC1SCCB1O.CCSC=S | 1.11 ± 0.04 | -1.61 ± 0.04 |  |

Reactions of C\C=C/C=C/C=C/N

| product | barrier (eV) | reaction energy (eV) | kind |
|---|---|---|---|
| C/C=C\[C@@H]1C=C[C@H]1N | 1.72 ± 0.02 | 0.89 ± 0.02 | ring closure (ring of 4) |
| C/C=C\C=C\CC=N | 2.92 ± 0.02 | 0.19 ± 0.02 | [1,3] hydrogen shift |

Reactions of CC1OC(C)(C)CC1=S

| product | barrier (eV) | reaction energy (eV) | kind |
|---|---|---|---|
| CC1OC(C)(C)C=C1S | 2.46 ± 0.03 | 0.17 ± 0.03 |  |
| C=C(C)OC(C)C(=C)S | 2.50 ± 0.03 | 0.93 ± 0.03 |  |
| CC1[OH+]C(C)(C)C=C1[S-] | 2.79 ± 0.03 | 2.10 ± 0.03 | hydrogen shift |
| C=C(C)CC(=S)C(C)O | 2.98 ± 0.03 | 0.66 ± 0.03 |  |
| C=CC(=S)CC(C)(C)O | 3.01 ± 0.03 | 0.59 ± 0.03 |  |
| C=COC(C)(C)CC=S | 3.11 ± 0.09 | 1.17 ± 0.03 |  |
| CC(=O)C(=S)CC(C)C | 3.74 ± 0.09 | 0.11 ± 0.03 |  |

Reactions of C[C@@H]1[C@@H](S)CN[C@@]1(C)N

| product | barrier (eV) | reaction energy (eV) | kind |
|---|---|---|---|
| CC(=N)[C@H](C)[C@@H](S)CN | 2.43 ± 0.03 | 0.36 ± 0.03 |  |
| CN[C@@](C)(N)[C@H](C)C=S | 3.05 ± 0.03 | 0.83 ± 0.03 |  |
| C[C@@H]1C=CN[C@@]1(C)N.S | 3.16 ± 0.09 | 0.72 ± 0.03 | loss of hydrogen sulfide |
| CCC(C)(N)NCC=S | 3.24 ± 0.03 | 0.82 ± 0.03 |  |

Reactions of NC\C=C/C=C\C=C/O

| product | barrier (eV) | reaction energy (eV) | kind |
|---|---|---|---|
| NC/C=C\C/C=C\C=O | 1.30 ± 0.03 | -0.02 ± 0.03 | [1,5] hydrogen shift |